Loss of carbon monoxide, calculated barrier and reaction energy (electronic energies, gas phase; products apart; closed-shell steps only; ±0.6 kcal/mol)

barrier, reaction energy in kcal/mol
CC(=C=O)[Si]1(C)COC1=O | CC(=C=O)[Si]1(C)CO1.[C-]#[O+] | 31.7 | 4.0
CC(F)(Cl)SC=O | CC(F)(S)Cl.[C-]#[O+] | 50.9 | 2.2
CC1OC(=O)P1 | CC1OP1.[C-]#[O+] | 55.8 | 14.7
C[C@@H]1CS[C@@](N)(C=O)S1 | CC(S)CS[C]N.[C-]#[O+] | 59.5 | 40.3
CC1C/C(=C/O)CN=C1C=O | CC1[C]NC/C(=C\O)C1.[C-]#[O+] | 61.2 | 40.4
C=NOC(F)CC(=O)C=O | C=NOC(F)C[C]O.[C-]#[O+] | 63.2 | 54.6
CC(C)C1(OC=O)CCCO1 | CC(C)C1(O)CCCO1.[C-]#[O+] | 65.9 | 7.4
C=C(N=C=S)C(=O)F | C=C(F)N=C=S.[C-]#[O+] | 81.7 | 17.8
O=C(Cl)C1CCC1(Cl)Cl | ClC1CCC1(Cl)Cl.[C-]#[O+] | 88.7 | 10.6